Computed reactions and their energies (gas phase, no zero-point energy; products apart; ±0.6 kcal/mol)

Reactant: C/C=C(/C=N)CPC
Product: CCC1(C=N)CP1C
Reaction energy: -0.7 kcal/mol

Reactant: C/C=C(/C=N)CPC
Product: C#N.C/C=C\CPC
Reaction energy: 16.3 kcal/mol